Calculated reactions (electronic energies, gas phase; relative to separate molecules; closed-shell steps only; from a machine-learned potential)

reaction, barrier (kcal/mol)
C=C(NC)NC.C=C1[SiH2]C1F -> C=C(CF)[SiH2]C/C(=N/C)NC | 11 ± 1
C=C(NC)NC.C=C1[SiH2]C1F -> CNC(C)(CC1=C(F)[SiH2]1)NC | 28 ± 1
C=C(NC)NC.C=C1[SiH2]C1F -> CNC(C)(/C=C1/[SiH2]C1F)NC | 42 ± 1
C=CC1=CC1.[SiH4] -> C/C=C1/CC1[SiH3] | 32 ± 1
C=CC1=CC1.[SiH4] -> [SiH3]CC=C1CC1 | 32 ± 1
C=CC1=CC1.[SiH4] -> C=C[C@H]1C[C@@H]1[SiH3] | 42 ± 1
C=CC1=CC1.[SiH4] -> C/C=C1\CC1[SiH3] | 48 ± 1
CC1=C(F)CCC1O -> CC1=CCCC1(O)F | 64 ± 1
CC1=C(F)CCC1O -> CC1=CCC=C1F.O | 65 ± 1
CC1=C(F)CCC1O -> C[C@]12O[C@H]1CC[C@@H]2F | 75 ± 1
CC1=C(F)CCC1O -> C/C=C(\F)CCC=O | 85 ± 1
CC1=C(F)CCC1O -> CC/C(F)=C(/C)C=O | 86 ± 1
CC1=C(F)CCC1O -> C/C=C(F)\C(C)=C\O | 90 ± 1
CC1=C(F)CCC1O -> CC1=C(F)CC(O)C1 | 100 ± 1
C[C@H]1CN[C@H](C)N1O -> CC1=NC(C)NC1.O | 54 ± 1
C[C@H]1CN[C@H](C)N1O -> CC1=NC(C)CN1.O | 56 ± 1
C[C@H]1CN[C@H](C)N1O -> C[C@H]1CN[C@](C)(O)N1 | 62 ± 1
C[C@H]1CN[C@H](C)N1O -> C=CN(O)C(C)CN | 69 ± 1
C[C@H]1CN[C@H](C)N1O -> C[C@H]1CN[C@@H](O)N1C | 74 ± 1
CC1=CC1.NN -> CC1([NH2+]N)[CH-]C1 | 28 ± 1
C#CC1=CC1.CN -> [CH-]=C=C1CC1[NH2+]C | 23 ± 1
C#CC1=CC1.CN -> C[NH2+]/C=[C-]\C1=CC1 | 25 ± 1
CNC(O)[SiH3].N/C=N/C#CF -> CN[C@H](O)[SiH2][C@@H](N)N=C=CF | 29 ± 1
CNC(O)[SiH3].N/C=N/C#CF -> CNC(O)[SiH2]N(C#CF)CN | 43 ± 1
CCC1=C(C)C(=O)CCC1 -> C.C=C1CCCC(=O)C1=C | 79 ± 2
CCC1=C(C)C(=O)CCC1 -> CC/C=C(/CC)C(C)=C=O | 109 ± 1